Isomers, calculated energies in eV (gas phase, no zero-point energy; best shapes found; from a machine-learned potential)

O=C(S)C1CCCCC1  0.00
OC(=S)C1CCCCC1  0.06 ± 0.03
O[C@@]1(S)[C@@H]2CC[C@H]1CC2  0.42 ± 0.03

C=NNCOc1ccccc1  0.00
CN/N=C/Oc1ccccc1  0.03 ± 0.03
C/N=N/COc1ccccc1  0.08 ± 0.03
CN1N=CO[C@H]2C=CC=C[C@H]21  0.60 ± 0.03
C=NN(C)C1C=CC=CC1=O  0.79 ± 0.03

N#CC(N)CCC=O  0.00
N#CC(N)/C=C\CO  0.63 ± 0.02
N#C[C@]1(N)C[C@@H]1CO  0.66 ± 0.02
N#C[C@H](N)C[C@@H]1CO1  0.97 ± 0.02

CC(=O)OCC/C(P)=C/Br  0.00
O=CCOCC/C(P)=C/Br  1.32 ± 0.03
P/C(=C\Br)CCOC1CO1  1.97 ± 0.03
[CH2-]/[O+]=C/OCC/C(P)=C/Br  4.22 ± 0.09